Calculated relative energies of isomers, eV (gas phase, no zero-point energy; best shapes found)

isomer,energy
C=C(Cl)CC(C)O,0.00
C=CC(C)(Cl)CO,0.10 ± 0.02
C/C=C\C(Cl)CO,0.13 ± 0.02
C=C(CO)C(C)Cl,0.15 ± 0.02
C[C@]1(Cl)C[C@H]1CO,0.39 ± 0.02
C[C@H]1C[C@]1(Cl)CO,0.42 ± 0.02
CCCC1(Cl)CO1,0.57 ± 0.02

isomer,energy
CSC(=S)C#N,0.00
[C-]#[N+]C(=S)SC,0.90 ± 0.02
[S-]C1=C=[NH+]CS1,1.36 ± 0.02
C=[S+]C([S-])=C=N,2.19 ± 0.09